Calculated reactions, lowest barriers found (electronic energies, gas phase; products apart; from a machine-learned potential, ±0.6 kcal/mol)

Reactions of CCC(C)CNC=N
  CCC(C)C/N=C/N   activation energy 49 kcal/mol   energy change 0 kcal/mol
  C#N.CCC(C)CN   activation energy 67 kcal/mol   energy change 18 kcal/mol
  C=C(C)CC.N=CN   activation energy 92 kcal/mol   energy change 17 kcal/mol
  CCCC(C)NC=N   activation energy 104 kcal/mol   energy change -1 kcal/mol
  C=NC=N.CCCC   activation energy 105 kcal/mol   energy change 29 kcal/mol